Computed barriers for different R in [R]C=CO with formic acid (addition) (gas phase, no zero-point energy; relative to separate molecules; lowest routes found; ±0.5 kcal/mol)

R = methoxymethyl: COC/C=C/O.O=CO → COCC(CO)OC=O

| R | barrier (kcal/mol) | reaction energy (kcal/mol) |
|---|---|---|
| amino | 18 | -20 |
| 2-oxopropyl | 41 | -14 |
| phenyl | 42 | -10 |
| methoxymethyl | 43 | -13 |
| chloromethyl | 44 | -12 |
| dimethylphosphino | 44 | -8 |
| H | 46 | -12 |
| acetyl | 48 | -8 |